Partners for COCC(C)Br: lowest computed barriers found (electronic energies, gas phase; relative to separate molecules; products apart, ions in contact; closed-shell steps only)

barrier and reaction energy in kJ/mol
ozone → CO[C@H](OOO)[C@@H](C)Br   66 ± 9   -211 ± 3
nitrone → C=[N+](C)OC(C)COC.[Br-]   121 ± 3   29 ± 3
hydrogen chloride → CC(Br)CCl.CO   206 ± 2   -8 ± 2
silane → CCCOC.[SiH3]Br   273 ± 2   -130 ± 2
ethanol → CCOCC(C)Br.CO   300 ± 3   4 ± 3